Lowest calculated barriers found (electronic energies, gas phase; products apart; closed-shell steps only)

CC[C@](O)(F)[C@H](N)O

| product | reaction energy (kJ/mol) | barrier (kJ/mol) |
|---|---|---|
| CCC(O)(F)C=O.N | +72 ± 2 | 173 ± 2 |
| CCC(=O)C(N)O.F | +47 ± 2 | 186 ± 2 |
| CCC(O)(F)C=N.O | +68 ± 2 | 262 ± 2 |
| CC/C(O)=C(\N)O.F | +95 ± 2 | 268 ± 2 |
| CC/C(F)=C(/N)O.O | +106 ± 2 | 382 ± 2 |

* * *

NO[C@H]1[C@H]2CSC[C@H]21

| product | reaction energy (kJ/mol) | barrier (kJ/mol) |
|---|---|---|
| N.O=C1[C@@H]2CSC[C@H]12 | -96 ± 2 | 314 ± 2 |

* * *

CN(C)NS

| product | reaction energy (kJ/mol) | barrier (kJ/mol) |
|---|---|---|
| C[NH+](C)N[S-] | +86 ± 1 | 123 ± 2 |

* * *

CNSC(C)=C=O

| product | reaction energy (kJ/mol) | barrier (kJ/mol) |
|---|---|---|
| CNC(=O)C(C)=S | -125 ± 2 | 143 ± 9 |
| C=N.CC(=S)C=O | +52 ± 2 | 211 ± 2 |
| C=N.CC(S)=C=O | +68 ± 2 | 247 ± 9 |
| C[C-]1[S+]2N(C)C12O | +45 ± 2 | 260 ± 2 |